Calculated start, saddle point and product (electronic energies, gas phase; ±3 kJ/mol)

CO[C@H]1CN(C)[C@@H]1C → C/C=C/OC.C=NC (retro-[2+2] cycloaddition)

Reactant (Å):
C 0.586 0.665 -2.890
O -0.354 0.298 -1.905
C 0.273 -0.197 -0.759
C 0.945 0.799 0.207
N 0.341 0.041 1.317
C -0.145 0.805 2.441
C -0.675 -0.515 0.398
C -1.106 -1.933 0.667
H 0.031 1.062 -3.735
H 1.173 -0.199 -3.217
H 1.271 1.432 -2.519
H 0.928 -1.041 -1.002
H 0.495 1.794 0.082
H 2.031 0.877 0.238
H -0.695 0.152 3.119
H -0.813 1.623 2.128
H 0.692 1.234 2.989
H -1.542 0.157 0.316
H -1.768 -2.288 -0.125
H -1.645 -2.002 1.611
H -0.237 -2.586 0.721

Transition state (Å), 269 kJ/mol above it:
C 0.980 0.569 -2.668
O -0.169 0.590 -1.850
C -0.001 -0.096 -0.614
C 0.869 0.732 0.350
N 1.122 -0.038 1.541
C 0.588 0.591 2.715
C -1.354 -0.339 -0.045
C -1.906 -1.704 0.130
H 0.691 0.983 -3.630
H 1.341 -0.454 -2.812
H 1.793 1.173 -2.257
H 0.504 -1.053 -0.789
H 0.369 1.691 0.532
H 1.834 0.928 -0.128
H 0.838 0.018 3.604
H -0.504 0.663 2.631
H 0.960 1.617 2.822
H -2.002 0.523 0.050
H -2.362 -2.074 -0.797
H -2.681 -1.731 0.895
H -1.124 -2.412 0.406

Product (Å), at +57 kJ/mol:
C 0.697 0.371 -2.663
O -0.344 0.576 -1.726
C -0.537 -0.493 -0.898
C 1.928 1.456 0.588
N 1.805 0.766 1.644
C 0.502 0.786 2.282
C -1.700 -0.718 -0.293
C -1.900 -1.835 0.679
H 0.788 1.287 -3.240
H 0.459 -0.455 -3.335
H 1.643 0.164 -2.159
H 0.335 -1.119 -0.733
H 1.108 2.033 0.152
H 2.889 1.475 0.087
H 0.133 -0.236 2.361
H -0.234 1.388 1.739
H 0.616 1.170 3.295
H -2.528 -0.052 -0.505
H -2.722 -2.482 0.372
H -2.146 -1.459 1.673
H -1.002 -2.445 0.763

Changing bonds at start, saddle and product (Å; atoms numbered as listed): C3–C4 1.54, 1.54, 3.48; N5–C7 1.48, 2.96, 4.27


O=NC(F)(F)SO → O=S1N(O)C1(F)F

Reactant (Å):
O 1.334 0.578 -1.169
N 1.220 -0.450 -0.556
C -0.219 -0.788 -0.276
F -0.286 -2.117 -0.167
F -1.012 -0.372 -1.253
S -0.642 -0.104 1.339
O -0.711 1.484 0.935
H 0.154 1.879 1.086

Transition state (Å), 61 kJ/mol above it:
O 1.352 0.008 -0.804
N 0.472 -0.918 -0.583
C -0.317 -0.622 0.578
F 0.291 -0.049 1.602
F -0.995 -1.690 0.967
S -1.321 0.471 -0.466
O -0.313 1.636 -0.587
H 0.747 1.027 -0.697

Product (Å), at +32 kJ/mol:
O 1.388 -0.045 -0.850
N 0.238 -0.800 -0.668
C -0.359 -0.624 0.609
F 0.291 0.031 1.545
F -0.932 -1.712 1.092
S -1.242 0.398 -0.621
O -0.637 1.736 -0.498
H 1.167 0.877 -0.599

Bond lengths, start to saddle to product (Å; atoms in order): O7–H8 0.96, 1.23, 2.00; O1–H8 2.86, 1.19, 0.98; N2–S6 2.68, 2.27, 1.90


C[Si]1(Cl)NCCC=C1P → C[Si]1(Cl)NCCCC1=P ([1,3] hydrogen shift)

Reactant (Å):
C -1.821 1.180 -1.588
Si -0.878 0.777 -0.048
Cl -1.182 2.400 1.206
N -1.358 -0.683 0.667
C -0.431 -1.714 1.122
C 0.896 -1.120 1.576
C 1.584 -0.302 0.510
C 0.948 0.575 -0.287
P 1.843 1.672 -1.432
H -2.892 1.202 -1.386
H -1.537 2.161 -1.971
H -1.631 0.433 -2.359
H -2.327 -0.942 0.720
H -0.236 -2.442 0.327
H -0.876 -2.253 1.959
H 0.722 -0.493 2.456
H 1.551 -1.933 1.888
H 2.661 -0.429 0.423
H 1.277 1.197 -2.637
H 3.018 0.896 -1.557

Transition state (Å), 245 kJ/mol above it:
C -2.030 0.976 -1.681
Si -0.967 0.735 -0.189
Cl -1.392 2.345 1.053
N -1.255 -0.761 0.563
C -0.277 -1.612 1.240
C 1.061 -0.905 1.469
C 1.596 -0.335 0.176
C 0.849 0.679 -0.494
P 2.087 1.753 -1.059
H -3.085 0.921 -1.409
H -1.853 1.958 -2.120
H -1.822 0.211 -2.428
H -2.200 -1.095 0.657
H -0.101 -2.519 0.652
H -0.667 -1.923 2.210
H 0.921 -0.099 2.192
H 1.760 -1.621 1.900
H 2.118 -1.040 -0.464
H 1.746 2.033 -2.429
H 2.845 0.479 -0.254

Product (Å), at -8 kJ/mol:
C -1.794 0.951 -1.864
Si -0.816 0.694 -0.317
Cl -1.339 2.268 0.939
N -1.140 -0.832 0.349
C -0.280 -1.542 1.292
C 1.054 -0.836 1.496
C 1.730 -0.465 0.174
C 1.032 0.709 -0.482
P 1.916 1.901 -1.257
H -2.861 0.871 -1.651
H -1.612 1.944 -2.271
H -1.530 0.208 -2.615
H -2.070 -1.215 0.290
H -0.086 -2.551 0.913
H -0.775 -1.647 2.261
H 0.909 0.070 2.091
H 1.700 -1.498 2.074
H 1.682 -1.327 -0.499
H 0.825 2.717 -1.668
H 2.787 -0.241 0.330

Bond lengths, start to saddle to product (Å; atoms in order): P9–H20 1.41, 1.69, 2.81; C7–H20 2.79, 1.55, 1.09